[R]C=CCCl with cyanomethanide (hydrogen transfer between molecules): calculated barriers for 8 substituents R (gas phase, no zero-point energy; relative to the pair in contact; products in contact; lowest routes found; machine-learned potential, ±0.7 kcal/mol)

R = chloro: Cl/C=C/CCl.[CH2-]C#N → CC#N.Cl/[C-]=C/CCl

| R | barrier (kcal/mol) | reaction energy (kcal/mol) |
|---|---|---|
| trifluoromethyl | 9.0 | 0.0 |
| chloro | 10.3 | 0.5 |
| propynyl | 14.5 | 7.3 |
| difluoromethyl | 15.3 | 6.7 |
| cyclopropyl | 21.2 | 16.7 |
| ethyl | 21.4 | 16.1 |
| H | 22.3 | 18.6 |
| tert-butyl | 22.8 | 19.5 |